Computed reactant, transition state and product (gas phase, electronic energies; machine-learned potential, ±0.04 eV)

N#CC[C@@H]1N[C@@H]1c1ccc(N)cc1 → N#CCC/N=C/c1ccc(N)cc1

24
reactant, positions in Å
C 0.74 1.03 1.33
N 0.99 0.08 2.42
C 2.05 0.33 1.45
C -0.28 0.64 0.32
C -1.10 -0.47 0.49
C -2.03 -0.83 -0.48
C -2.14 -0.09 -1.66
N -3.02 -0.50 -2.67
C -1.32 1.02 -1.84
C -0.40 1.38 -0.86
C 2.39 -0.82 0.54
C 3.32 -1.75 1.19
N 4.07 -2.45 1.71
H 0.76 2.08 1.58
H 1.18 0.57 3.29
H 2.90 0.93 1.76
H -1.02 -1.04 1.40
H -2.66 -1.70 -0.33
H -3.80 -1.04 -2.35
H -3.31 0.25 -3.28
H -1.39 1.60 -2.75
H 0.23 2.25 -1.02
H 2.85 -0.46 -0.38
H 1.48 -1.36 0.27

24
transition state, 3.05 eV above the reactant
C 0.51 1.13 1.52
N 0.42 0.57 2.76
C 1.86 0.33 1.79
C -0.34 0.66 0.37
C -1.21 -0.41 0.50
C -1.99 -0.82 -0.57
C -1.92 -0.15 -1.80
N -2.67 -0.60 -2.89
C -1.06 0.93 -1.93
C -0.28 1.34 -0.85
C 2.06 -0.83 0.83
C 3.25 -1.60 1.19
N 4.20 -2.20 1.49
H 0.75 2.20 1.44
H 1.79 -0.08 2.84
H 2.66 1.06 1.84
H -1.27 -0.92 1.45
H -2.66 -1.66 -0.46
H -3.50 -1.11 -2.65
H -2.86 0.11 -3.58
H -1.00 1.46 -2.87
H 0.38 2.19 -0.96
H 2.17 -0.46 -0.19
H 1.19 -1.49 0.85

24
product, -0.60 eV relative to the reactant
C 0.80 0.45 0.44
N 1.06 -0.46 1.29
C 2.31 -0.34 2.01
C -0.43 0.46 -0.35
C -1.42 -0.52 -0.21
C -2.57 -0.47 -0.96
C -2.79 0.57 -1.87
N -3.94 0.59 -2.65
C -1.81 1.55 -2.02
C -0.64 1.49 -1.27
C 3.12 -1.62 1.81
C 4.38 -1.58 2.56
N 5.36 -1.51 3.17
H 1.50 1.27 0.26
H 2.10 -0.22 3.07
H 2.90 0.53 1.69
H -1.25 -1.32 0.50
H -3.33 -1.23 -0.84
H -4.72 0.10 -2.27
H -4.19 1.50 -3.01
H -1.96 2.36 -2.73
H 0.11 2.26 -1.39
H 3.35 -1.75 0.75
H 2.54 -2.48 2.13

Changing bonds at start, saddle and product (Å; atoms numbered as listed): C1–C3 1.49, 1.60, 2.32; N2–H15 1.01, 1.52, 2.07; C3–H15 2.05, 1.13, 1.09